Calculated reactions and barriers (gas phase, electronic energies; closed-shell steps only)

C[C@H]1C(=[S:1])[C@@H:2](S)[C@@:3]1(C=O)[CH3:4] → CC(/C([SH:1])=[CH:2]/S)[C:3](C=O)=[CH2:4] (rearrangement): broken C2-C3, C4-H5; formed S1-H5; barrier 29.8 ± 0.7 kcal/mol; ΔE 0.2 ± 0.7 kcal/mol

---

C=C1NC(=C=S)[N:1](C)[O:2]1 → C=C(N/C(C#[S+])=[N:1]\C)[O-:2] (ring opening): broken N1-O2; barrier 17.6 ± 0.7 kcal/mol; ΔE -4.7 ± 2.1 kcal/mol

---

C=C[C@@]1(C)[C@H](C)[N:1]2[C@@H](C)[C@@:2]12[NH2:3] → C=C[C@@]1(C)[C@H](C)[NH:1][C@@H](C)[C:2]1=[NH:3] (rearrangement): broken N1-C2, N3-H4; formed N1-H4; barrier 57.8 ± 0.8 kcal/mol; ΔE -33.6 ± 0.8 kcal/mol

C=C[C@@:1]1(C)[C@H](C)N2[C@@H](C)[C@:2]21[NH2:3] → C=C[C@@H:1](C)[C@H](C)N1[C@@H](C)[C:2]1=[NH:3] (rearrangement): broken C1-C2, N3-H4; formed C1-H4; barrier 95.2 ± 0.8 kcal/mol; ΔE -0.5 ± 0.8 kcal/mol